Calculated reaction energies (gas phase, no zero-point energy; products apart; closed-shell steps only; machine-learned potential)

N[C:1](C#[N:2])(CC(F)F)[C:3](=O)[OH:4] → N[C:1](=C=[NH:2])CC(F)F.O=[C:3]=[O:4] (loss of carbon dioxide): broken C1–C3, O4–H5; formed N2–H5; ΔE 15.2 ± 0.8 kcal/mol

N#C[C:1](C(=O)O)([NH2:2])[CH2:3]C(F)F → N#C/[C:1](C(=O)O)=[CH:3]\C(F)F.[NH3:2] (loss of ammonia): broken C1–N2, C3–H4; formed N2–H4; ΔE 14.4 ± 0.8 kcal/mol

N#C[C:1](CC(F)F)([NH2:2])[C:3](=O)[OH:4] → N#C[C:1](CC(F)F)=[NH:2].[O+]#[C-:3].[OH2:4] (fragmentation): broken C1–C3, N2–H5, C3–O4; formed O4–H5; ΔE 28.7 ± 0.8 kcal/mol

N#C[C:1](N)(CC(F)F)[C:2](=O)[OH:3] → N#C[CH:1](N)CC(F)F.O=[C:2]=[O:3] (loss of carbon dioxide): broken C1–C2, O3–H4; formed C1–H4; ΔE -11.7 ± 0.8 kcal/mol

O=C(O)[C:1](CC(F)F)([NH2:2])[C:3]#[N:4] → O=C(O)[C:1](CC(F)F)=[NH:2].[C-:3]#[NH+:4] (fragmentation): broken C1–C3, N2–H5; formed N4–H5; ΔE 32.5 ± 0.8 kcal/mol

N#C[C:1](C(=O)O)([NH2:2])[CH2:3]C(F)F → FC(F)[CH3:3].N#C[C:1](C(=O)O)=[NH:2] (fragmentation): broken C1–C3, N2–H4; formed C3–H4; ΔE 17.7 ± 0.8 kcal/mol

N#C[C:1](N)(C=[CH2:3])[CH2:2][NH2:4] → N#C/[C:1](N)=C\[CH3:3].[CH2:2]=[NH:4] (fragmentation): broken C1–C2, N4–H5; formed C3–H5; ΔE 19.1 ± 0.6 kcal/mol

N#C[C:1](N)(C=[CH2:3])[CH2:2][NH2:4] → N#C/[C:1](N)=C/[CH3:3].[CH2:2]=[NH:4] (fragmentation): broken C1–C2, N4–H5; formed C3–H5; ΔE 19.0 ± 0.6 kcal/mol

C=C[C:1](N)(C#[N:2])[CH2:3][NH2:4] → C=C[C:1](N)=C=[NH:2].[CH2:3]=[NH:4] (fragmentation): broken C1–C3, N4–H5; formed N2–H5; ΔE 49.8 ± 0.6 kcal/mol

N#CC(N)(C[NH2:3])[CH:1]=[CH2:2] → N#C[C@@]1(N)C[NH:3][C@H:1]1[CH3:2] (rearrangement): broken N3–H4; formed C1–N3, C2–H4; ΔE 8.2 ± 0.6 kcal/mol

C=C[C:1](C#N)([NH2:2])[CH2:3]N → C=C[C:1](C#N)=[NH:2].N[CH3:3] (loss of methylamine): broken C1–C3, N2–H4; formed C3–H4; ΔE 21.3 ± 0.6 kcal/mol

C=[CH:3][C:1](C#N)(CN)[NH2:2] → C=[CH2:3].N#C[C:1](CN)=[NH:2] (loss of ethylene): broken C1–C3, N2–H4; formed C3–H4; ΔE 23.5 ± 0.6 kcal/mol

C[C:1](C#N)([NH2:2])[CH2:3]C#[N:4] → C(=[CH2:3])=[NH:4].C[C:1](C#N)=[NH:2] (fragmentation): broken C1–C3, N2–H5; formed N4–H5; ΔE 44.6 ± 0.6 kcal/mol

N#CC[C:1](C#N)([NH2:2])[CH3:3] → N#CC[C:1](C#N)=[CH2:3].[NH3:2] (loss of ammonia): broken C1–N2, C3–H4; formed N2–H4; ΔE 17.0 ± 0.6 kcal/mol

CC(C#N)(C[C:2]#[N:3])[NH2:1] → CC1(C#N)C[C:2](=[NH:3])[NH:1]1 (rearrangement): broken N1–H4; formed N1–C2, N3–H4; ΔE 14.0 ± 0.6 kcal/mol

N#C[CH:1]([NH2:2])[CH2:3]c1ccc(F)c[cH:4]1 → FC1=C[CH2:4]C(=[CH2:3])C=C1.N#C[CH:1]=[NH:2] (fragmentation): broken C1–C3, N2–H5; formed C4–H5; ΔE 56.6 ± 0.8 kcal/mol

N[CH:1](C#[N:2])[CH2:3]c1ccc(F)c[cH:4]1 → N[CH:1]=C=[N:2][CH:4]1C=C(F)C=CC1=[CH2:3] ([3,3] sigmatropic shift): broken C1–C3; formed N2–C4; ΔE 65.8 ± 0.8 kcal/mol

N#C[CH:1]([NH2:2])[CH2:3]c1ccc(F)cc1 → Fc1ccc([CH3:3])cc1.N#C[CH:1]=[NH:2] (fragmentation): broken C1–C3, N2–H4; formed C3–H4; ΔE 24.7 ± 0.8 kcal/mol

CC(=O)OC[C:1](C#N)([NH2:2])[O:3]C(F)(F)F → CC(=O)OC[C:1](C#N)=[NH:2].FC(F)(F)[OH:3] (fragmentation): broken C1–O3, N2–H4; formed O3–H4; ΔE 7.7 ± 1.0 kcal/mol

C[C:3](=O)[O:2]CC(C#N)(OC(F)(F)F)[NH2:1] → C[C:3](=O)[NH:1]C(C#N)(C[OH:2])OC(F)(F)F (rearrangement): broken N1–H4, O2–C3; formed N1–C3, O2–H4; ΔE 2.5 ± 1.0 kcal/mol

N#CC(N)(COC([CH3:1])=[O:2])OC(F)(F)F → N#CC(N)(COC(=[CH2:1])[OH:2])OC(F)(F)F ([1,3] hydrogen shift): broken C1–H3; formed O2–H3; ΔE 27.5 ± 1.0 kcal/mol

CC(=O)OC[C:1](C#N)([NH2:2])[O:3][C:4](F)(F)F → CC(=O)OC[C:1](C#N)=[O:3].F[C:4](F)(F)[NH2:2] (fragmentation): broken C1–N2, O3–C4; formed N2–C4; ΔE 6.5 ± 1.0 kcal/mol

N#CC(CO[C:2](=O)[CH3:3])(OC(F)(F)F)[NH2:1] → N#CC1(OC(F)(F)F)CO[C:2](=O)[NH:1]1.[CH4:3] (loss of methane): broken N1–H4, C2–C3; formed N1–C2, C3–H4; ΔE 2.0 ± 1.0 kcal/mol

N#CCCC(C#N)([NH2:1])[CH2:2]Cl → N#CCCC(C#N)([NH3+:1])[CH-:2]Cl ([1,3] hydrogen shift): broken C2–H3; formed N1–H3; ΔE 62.6 ± 0.7 kcal/mol

N#CC(CCl)(CC[C:2]#[N:3])[NH2:1] → N#CC1(CCl)CC[C:2](=[NH:3])[NH:1]1 (rearrangement): broken N1–H4; formed N1–C2, N3–H4; ΔE -5.3 ± 0.7 kcal/mol

N#CC[CH2:3][C:1](C#N)(CCl)[NH2:2] → N#CC/[CH:3]=[C:1](\C#N)CCl.[NH3:2] (loss of ammonia): broken C1–N2, C3–H4; formed N2–H4; ΔE 16.2 ± 0.7 kcal/mol

N#CC(N)(CCl)C[CH2:1]C#[N:2] → N#CC(N)(CCl)C[CH:1]=C=[NH:2] (rearrangement): broken C1–H3; formed N2–H3; ΔE 26.5 ± 0.7 kcal/mol

N#C[CH2:3]CC(N)(CCl)[C:1]#[N:2] → N#C[C@@H:3]1C[C@@](N)(CCl)[C:1]1=[NH:2] (rearrangement): broken C3–H4; formed C1–C3, N2–H4; ΔE 17.7 ± 0.7 kcal/mol

N#CCC[C:1](C#N)([NH2:2])[CH2:3]Cl → Cl[CH3:3].N#CCC[C:1](C#N)=[NH:2] (loss of chloromethane): broken C1–C3, N2–H4; formed C3–H4; ΔE 19.6 ± 0.7 kcal/mol

C[C:1](C#N)([NH2:2])[Br:3] → C[C:1](C#N)=[NH:2].[BrH:3] (loss of hydrogen bromide): broken C1–Br3, N2–H4; formed Br3–H4; ΔE 14.9 ± 0.5 kcal/mol

C[C:1](N)(C#[N:2])[Br:3] → C[C:1](N)=C=[N:2][Br:3] ([1,3] shift of a group): broken C1–Br3; formed N2–Br3; ΔE 40.4 ± 0.5 kcal/mol

N#C[C:1]([NH2:2])([CH3:3])[Br:4] → N#C[C:1]([NH2:2])=[CH2:3].[BrH:4] (loss of hydrogen bromide): broken C1–Br4, N2–H5, C3–H6; formed N2–H6, Br4–H5; ΔE 17.0 ± 0.5 kcal/mol

N#CC[C:1](C#N)([NH2:2])[Br:3] → N#CC[C:1](C#N)=[NH:2].[BrH:3] (loss of hydrogen bromide): broken C1–Br3, N2–H4; formed Br3–H4; ΔE 15.1 ± 0.6 kcal/mol

N#C[C:1](N)([CH2:2]C#N)[Br:3] → N#C/[C:1](N)=[CH:2]/C#N.[BrH:3] (loss of hydrogen bromide): broken C1–Br3, C2–H4; formed Br3–H4; ΔE 7.7 ± 0.6 kcal/mol

N#C[C:1](Br)([NH2:2])[CH2:3]C#[N:4] → C(=[CH2:3])=[NH:4].N#C[C:1](Br)=[NH:2] (fragmentation): broken C1–C3, N2–H5; formed N4–H5; ΔE 46.7 ± 0.6 kcal/mol

N#C[C:1](Br)([NH2:2])[CH2:3]C#N → N#C/[C:1](Br)=[CH:3]\C#N.[NH3:2] (loss of ammonia): broken C1–N2, C3–H4; formed N2–H4; ΔE 19.1 ± 0.6 kcal/mol

N#C[C:1](N)([CH2:2][C:4]#N)[Br:3] → N#C[C:1](N)([CH2:2][Br:3])[C:4]#N (rearrangement): broken C1–Br3, C2–C4; formed C1–C4, C2–Br3; ΔE 5.8 ± 0.6 kcal/mol